Easiest reactions found, calculated (electronic energies, gas phase; relative to separate molecules; products apart, ions in contact; closed-shell steps only)

Reactions of CC(O)(CCBr)N(N)S
- CC(O)(CCBr)N([NH3+])[S-]: ΔE 72 ± 3 kJ/mol, Ea = 116 ± 3 kJ/mol  ([1,3] hydrogen shift)
- CC(O)(CCBr)N=[NH2+].[SH-]: ΔE 125 ± 3 kJ/mol, Ea = 179 ± 9 kJ/mol  (dissociation)
- CC(=O)CCBr.NNS: ΔE 47 ± 3 kJ/mol, Ea = 197 ± 3 kJ/mol
- Br.C=CC(C)(O)N(N)S: ΔE 96 ± 3 kJ/mol, Ea = 253 ± 3 kJ/mol  (loss of hydrogen bromide)
- CC(=O)N(N)S.CCBr: ΔE 4 ± 3 kJ/mol, Ea = 338 ± 3 kJ/mol

Reactions of C[C@@]12CC=C(O1)[C@H]2N
- C[C@@]12C[C@@H]([C]O1)[C@H]2N: ΔE -111 ± 2 kJ/mol, Ea = 21 ± 2 kJ/mol  ([1,2] shift of a group)

Reactions of CCC(C)(C)NC(=N)Cl
- CCC(C)(C)N=C=N.Cl: ΔE 74 ± 3 kJ/mol, Ea = 134 ± 3 kJ/mol  (loss of hydrogen chloride)
- CCC(C)(C)/N=C(/N)Cl: ΔE 14 ± 3 kJ/mol, Ea = 220 ± 3 kJ/mol  ([1,3] hydrogen shift)
- C=C(C)CC.N=C(N)Cl: ΔE 85 ± 3 kJ/mol, Ea = 250 ± 3 kJ/mol
- CC=C(C)C.N=C(N)Cl: ΔE 81 ± 3 kJ/mol, Ea = 315 ± 3 kJ/mol

Reactions of CC/C(OCN1CC1)=C(/C)N
- C.C=C(OCN1CC1)C(C)=N: ΔE 68 ± 3 kJ/mol, Ea = 300 ± 3 kJ/mol  (loss of methane)
- CC=C=C(C)N.OCN1CC1: ΔE 116 ± 3 kJ/mol, Ea = 345 ± 3 kJ/mol
- CC.CC(=N)[C]OCN1CC1: ΔE 280 ± 3 kJ/mol, Ea = 406 ± 3 kJ/mol  (loss of ethane)
- C.CCC(=C=N)OCN1CC1: ΔE 135 ± 3 kJ/mol, Ea = 454 ± 9 kJ/mol  (loss of methane)

Reactions of O=C(Br)SCO
- C=O.OC(=S)Br: ΔE 128 ± 2 kJ/mol, Ea = 122 ± 2 kJ/mol  (loss of formaldehyde)
- Br.O=C1OCS1: ΔE 47 ± 2 kJ/mol, Ea = 170 ± 2 kJ/mol  (loss of hydrogen bromide)
- O=C(CO)SBr: ΔE 20 ± 2 kJ/mol, Ea = 206 ± 2 kJ/mol
- C=O.O=C(S)Br: ΔE 91 ± 2 kJ/mol, Ea = 214 ± 2 kJ/mol  (loss of formaldehyde)
- OCOC(=S)Br: ΔE 66 ± 2 kJ/mol, Ea = 217 ± 2 kJ/mol  ([1,3] shift of a group)
- OC1(Br)OCS1: ΔE 102 ± 2 kJ/mol, Ea = 278 ± 2 kJ/mol

Reactions of CC1(NO)CC1=N
- C=C(N)/C(C)=N/O: ΔE -159 ± 2 kJ/mol, Ea = 68 ± 2 kJ/mol
- CC(=N)/C(C)=[NH+]\[O-]: ΔE -125 ± 2 kJ/mol, Ea = 102 ± 2 kJ/mol
- CC1=C(N)C1.N=O: ΔE 172 ± 2 kJ/mol, Ea = 223 ± 2 kJ/mol
- CC(C)(C#N)NO: ΔE -162 ± 2 kJ/mol, Ea = 318 ± 2 kJ/mol

Reactions of C=CC(C)CCC
- C/C=C/C.C=CC: ΔE 91 ± 1 kJ/mol, Ea = 244 ± 1 kJ/mol  (loss of propene)
- C/C=C\C.C=CC: ΔE 95 ± 1 kJ/mol, Ea = 253 ± 1 kJ/mol  (loss of propene)
- C[C@H]1[C@H](C)C[C@@H]1C: ΔE -1 ± 1 kJ/mol, Ea = 284 ± 1 kJ/mol
- CCC[C@@H]1C[C@H]1C: ΔE 21 ± 1 kJ/mol, Ea = 354 ± 8 kJ/mol

Reactions of C[C@@H](F)[C@](C)(Cl)CN
- C=C(CN)C(C)F.Cl: ΔE 90 ± 2 kJ/mol, Ea = 216 ± 2 kJ/mol  (loss of hydrogen chloride)
- C/C(F)=C(/C)CN.Cl: ΔE 82 ± 2 kJ/mol, Ea = 221 ± 2 kJ/mol  (loss of hydrogen chloride)
- C/C(=C\N)C(C)F.Cl: ΔE 60 ± 2 kJ/mol, Ea = 231 ± 2 kJ/mol  (loss of hydrogen chloride)
- C=CC(C)(Cl)CN.F: ΔE 68 ± 2 kJ/mol, Ea = 268 ± 2 kJ/mol  (loss of hydrogen fluoride)
- C[C@@H](F)[C@@H](CN)CCl: ΔE 15 ± 2 kJ/mol, Ea = 289 ± 3 kJ/mol
- CC(C)(CN)C(F)Cl: ΔE 11 ± 2 kJ/mol, Ea = 298 ± 2 kJ/mol
- C=N.C[C@H](Cl)[C@@H](C)F: ΔE 99 ± 2 kJ/mol, Ea = 441 ± 3 kJ/mol

Reactions of O=C=CCN(O)C=O
- C=CC(=O)O/C=N/O: ΔE -20 ± 2 kJ/mol, Ea = 143 ± 2 kJ/mol  ([3,3] sigmatropic shift)
- O=CN1CCC(=O)O1: ΔE -111 ± 2 kJ/mol, Ea = 210 ± 2 kJ/mol
- O=CN1CC=C(O)O1: ΔE -9 ± 2 kJ/mol, Ea = 223 ± 2 kJ/mol
- O=C1CCN(O)C1=O: ΔE -85 ± 2 kJ/mol, Ea = 262 ± 2 kJ/mol

Reactions of C=C(Br)C(C)(C)C(C)Cl
- C=CC(C)(C)C(=C)Br.Cl: ΔE 86 ± 3 kJ/mol, Ea = 233 ± 3 kJ/mol  (loss of hydrogen chloride)
- C=CCl.CC(C)=C(C)Br: ΔE 102 ± 3 kJ/mol, Ea = 251 ± 3 kJ/mol
- Br.C#CC(C)(C)C(C)Cl: ΔE 130 ± 3 kJ/mol, Ea = 269 ± 3 kJ/mol  (loss of hydrogen bromide)
- C=C(Br)C(C)C(C)(C)Cl: ΔE -5 ± 3 kJ/mol, Ea = 271 ± 3 kJ/mol
- C[C@@H]1C(C)(C)[C@@]1(Br)CCl: ΔE 29 ± 3 kJ/mol, Ea = 273 ± 3 kJ/mol
- CC1(C)[C@@H](Cl)C[C@]1(C)Br: ΔE -9 ± 3 kJ/mol, Ea = 417 ± 3 kJ/mol

Reactions of CO[Si]1(C)CN1.N=[B-]1C=[O+]C1
- CO[Si@@]1(C)NC[C@@H]2OCB2N1: ΔE -403 ± 3 kJ/mol, Ea = 15 ± 3 kJ/mol

Reactions of CSCOOCl
- CSC(Cl)OO: ΔE -166 ± 2 kJ/mol, Ea = 126 ± 9 kJ/mol
- CSC=O.OCl: ΔE -236 ± 2 kJ/mol, Ea = 132 ± 9 kJ/mol
- CSOCOCl: ΔE -177 ± 2 kJ/mol, Ea = 154 ± 2 kJ/mol